Computed activation energies (gas phase, electronic energies; closed-shell steps only; machine-learned potential)

reactant: CN1C(=O)[C@@:1]2(Cl)C[C@@H:2]12
product: C[N+]1=[CH:2]C[C:1](Cl)=C1[O-]
bonds: broken C1-C2
barrier: 29 ± 2 kcal/mol

reactant: C[N:1]1[C:2](=O)[C@@:3]2(Cl)C[C@@H:4]12
product: C/[N:1]=[CH:4]\C[C:3](Cl)=[C:2]=O
bonds: broken N1-C2, C3-C4
barrier: 37 ± 1 kcal/mol

reactant: CN1C(=O)[C@@:1]2([Cl:2])[CH2:3][C@@H:4]12
product: CN1C(=O)[C:1](=[CH2:3])[CH:4]1[Cl:2]
bonds: broken C1-Cl2, C3-C4; formed Cl2-C4
barrier: 42 ± 1 kcal/mol

reactant: C[N:1]1C(=O)[C@]2(Cl)[C@H]1[CH2:2]2
product: C[NH+:1]1C(=O)C2(Cl)C1[CH-:2]2
bonds: broken C2-H3; formed N1-H3
barrier: 72 ± 1 kcal/mol

* * *

reactant: CCC(=O)[CH:1]1[O:2][CH2:3][PH:4]1
product: CCC(=O)[CH:1]=[PH:4].[O:2]=[CH2:3]
bonds: broken C1-O2, C3-P4
barrier: 49 ± 2 kcal/mol

reactant: CC[C:1](C1OC[PH:3]1)=[O:2]
product: CC[C@:1]1([OH:2])[C@H]2OC[P:3]21
bonds: broken P3-H4; formed C1-P3, O2-H4
barrier: 52 ± 2 kcal/mol

* * *

reactant: C/C(N)=C/[CH2:1][CH2:2][F:3]
product: C/C(N)=C/[CH:1]=[CH2:2].[FH:3]
bonds: broken C1-H4, C2-F3; formed F3-H4
barrier: 58 ± 1 kcal/mol

reactant: C/C(=C/[CH2:2]CF)[NH2:1]
product: CC(/C=[CH:2]\CF)=[NH:1].[H:3][H:4]
bonds: broken N1-H3, C2-H4; formed H3-H4
barrier: 69 ± 1 kcal/mol

reactant: C/C(=C/[CH2:2][CH2:3]F)[NH2:1]
product: CC(C=[CH2:2])=[NH:1].F[CH3:3]
bonds: broken N1-H4, C2-C3; formed C3-H4
barrier: 72 ± 1 kcal/mol

reactant: C/C([NH2:1])=[CH:2]/CCF
product: CC(=[NH:1])[CH2:2]CCF
bonds: broken N1-H3; formed C2-H3
barrier: 78 ± 1 kcal/mol

reactant: FCC/C=C(/[CH3:1])[NH2:2]
product: FCC[CH-]C(=[CH2:1])[NH3+:2]
bonds: broken C1-H3; formed N2-H3
barrier: 80 ± 1 kcal/mol